Computed reactions, easiest found (gas phase, electronic energies; reactants and products apart; closed-shell steps only)

From O=C(Cl)C1=N[C@H]2O[C@@H]12

| product | barrier (kcal/mol) | reaction energy (kcal/mol) |
|---|---|---|
| O=CC1N=C1C(=O)Cl | 26.4 ± 0.6 | -23.6 ± 0.6 |
| O=C(Cl)c1cocn1 | 34.6 ± 2.1 | -72.2 ± 0.6 |
| O=C(Cl)C1N=CC1=O | 42.3 ± 2.1 | -40.5 ± 0.6 |
| O=C(Cl)C1=NCO[C]1 | 57.1 ± 0.6 | -9.0 ± 0.6 |

* * *

From NCC(=O)C(N)C=O

| product | barrier (kcal/mol) | reaction energy (kcal/mol) |
|---|---|---|
| N=CC(O)C(=O)CN | 38.1 ± 0.6 | 2.1 ± 0.6 |
| NC/C(O)=C(\N)C=O | 54.5 ± 0.6 | -1.5 ± 0.6 |
| NCC(=O)/C(N)=C\O | 63.1 ± 0.6 | -3.0 ± 0.6 |
| NCC(=O)[C@H]1N[C@@H]1O | 63.5 ± 0.6 | 13.7 ± 0.6 |
| N=CC=O.NCC=O | 106.8 ± 0.6 | 25.7 ± 0.6 |

* * *

From C/C=C(/S)OC.C=C1C=CBO1

| product | barrier (kcal/mol) | reaction energy (kcal/mol) |
|---|---|---|
| C=C1OBC[C@H]1[C@H](C)C(=S)OC | 15.5 ± 0.9 | -33.9 ± 0.8 |
| C=C1C=CB(C(S)(CC)OC)O1 | 22.7 ± 0.8 | -29.1 ± 0.8 |
| C=C1C=CBO1.CCC(=S)OC | 50.9 ± 0.8 | -17.1 ± 0.8 |

* * *

From CCNN(C)C(C)(O)CC

| product | barrier (kcal/mol) | reaction energy (kcal/mol) |
|---|---|---|
| CCC(C)=O.CCNNC | 42.5 ± 0.7 | 12.8 ± 0.7 |
| C.CCNN(C)C(=O)CC | 74.8 ± 0.7 | -4.8 ± 0.7 |

* * *

From C=C/C(S)=C\CC

| product | barrier (kcal/mol) | reaction energy (kcal/mol) |
|---|---|---|
| CCC1CC=C1S | 44.5 ± 0.5 | 7.1 ± 0.5 |
| C/C=C1\SC1CC | 45.0 ± 0.5 | 2.7 ± 0.5 |
| C=CC(=S)CCC | 53.7 ± 0.5 | -3.5 ± 0.5 |
| C/C=C/C1(S)CC1 | 68.0 ± 2.1 | 7.8 ± 0.5 |

* * *

From CC1=COC(=O)OS1

| product | barrier (kcal/mol) | reaction energy (kcal/mol) |
|---|---|---|
| CC(=S)C=O.O=C=O | 25.9 ± 0.6 | -24.3 ± 0.6 |
| C[C-]1C2O[S+]12.O=C=O | 77.5 ± 0.6 | 4.2 ± 0.6 |
| C=C1COC(=O)OS1 | 78.2 ± 0.6 | 3.9 ± 0.6 |